Isomers by computed energy, kcal/mol (electronic energies, gas phase; best shapes found; ±0.6 kcal/mol)

| isomer | energy |
|---|---|
| C=CC(O)(Cl)C(C)=O | 0.0 |
| C[C@@H]1CC(=O)[C@@]1(O)Cl | 2.9 |
| CC(=O)[C@@]1(Cl)O[C@@H]1C | 12.8 |
| C=CC(O)(Cl)C(=C)O | 14.0 |

---

| isomer | energy |
|---|---|
| CC1=C2CC=C2N[SiH2]1 | 0.0 |
| CC#CCC=C=N[SiH3] | 27.6 |
| C=C=C1CC/C1=N\[SiH3] | 27.6 |
| C=C=C=C(C=C)N[SiH3] | 28.7 |
| C=C=C1CC=C1N[SiH3] | 29.5 |
| C=C=CCC=C=N[SiH3] | 30.8 |
| C=CC1=C(N[SiH3])C=C1 | 46.9 |